Loss of methanethiol, calculated (gas phase, electronic energies; products apart; closed-shell steps only; from a machine-learned potential, ±0.7 kcal/mol)

barrier, reaction energy in kcal/mol
CSC(C)C(C)(C)N=O | C=CC(C)(C)N=O.CS | 71.6 | 24.0
C=C(C=O)C(=O)C(CS)NC | C=C(C=O)C(=O)/C=N\C.CS | 111.2 | 25.6
CSC1CC=C=C(Cl)O1 | CS.ClC1=C=CC=CO1 | 62.8 | 16.4
CSC(CBr)NN | CS.N/N=C\CBr | 51.2 | 11.2